Easiest reactions found, calculated (electronic energies, gas phase; reactants and products apart)

reaction, barrier, reaction energy (kcal/mol)
C#[N+][O-].Cc1ccc([SiH2]Cl)cc1 >> CC1=C[C@@H]2C=NO[C@]2([SiH2]Cl)C=C1  16.8 ± 0.8  -10.0 ± 0.9
C#[N+][O-].Cc1ccc([SiH2]Cl)cc1 >> CC1=C[C@@H]2ON=C[C@]2([SiH2]Cl)C=C1  19.8 ± 0.9  -11.0 ± 0.9
C#[N+][O-].Cc1ccc([SiH2]Cl)cc1 >> Cc1ccc(/C=N\O[SiH2]Cl)cc1  20.2 ± 0.8  -56.6 ± 0.8
C#[N+][O-].Cc1ccc([SiH2]Cl)cc1 >> C[C@@]12C=CC([SiH2]Cl)=C[C@@H]1C=NO2  21.1 ± 0.9  -13.9 ± 0.9
C#[N+][O-].Cc1ccc([SiH2]Cl)cc1 >> Cc1ccc([SiH2]O/N=C\Cl)cc1  27.7 ± 0.8  -22.5 ± 0.8
C#[N+][O-].Cc1ccc([SiH2]Cl)cc1 >> CC1=C[C@@H]2C=[N+]([O-])[C@H]1C=C2[SiH2]Cl  38.5 ± 2.2  6.1 ± 0.8
C#[N+][O-].Cc1ccc([SiH2]Cl)cc1 >> C[C@]12C=C[C@]([SiH2]Cl)(C=C1)C=[N+]2[O-]  39.8 ± 0.9  11.8 ± 0.9
C#[N+][O-].Cc1ccc([SiH2]Cl)cc1 >> C[C@]12C=C[C@]([SiH2]Cl)(C=C1)[N+]([O-])=C2  40.1 ± 0.9  7.5 ± 0.9
C#[N+][O-].Cc1ccc([SiH2]Cl)cc1 >> CC1=CCC([SiH2]Cl)=CC1C#[N+][O-]  45.0 ± 0.9  7.5 ± 0.9
Cl[SiH2]C1CC1.c1c[nH]cn1 >> Cl[Si@@H](C1CC1)[C@H]1C=NCN1  36.4 ± 0.7  -1.3 ± 0.7
Cl[SiH2]C1CC1.c1c[nH]cn1 >> Cl[Si@@H](C1CC1)[C@@H]1N=CCN1  40.4 ± 0.7  -0.1 ± 0.7
Cl[SiH2]C1CC1.c1c[nH]cn1 >> Cl[SiH](C1CC1)n1ccnc1.[H][H]  53.4 ± 0.7  -11.6 ± 0.7
Cl[SiH2]C1CC1.c1c[nH]cn1 >> Cl[SiH2]C1(C2N=CCN2)CC1  65.6 ± 0.7  1.9 ± 0.7
Cl[SiH2]C1CC1.c1c[nH]cn1 >> Cl[SiH2][C@@H]1C[C@H]1[C@H]1N=CCN1  71.6 ± 0.7  2.3 ± 0.7
Cl[SiH2]C1CC1.c1c[nH]cn1 >> Cl[SiH2]C1(C2C=NCN2)CC1  71.9 ± 0.7  4.7 ± 0.7